[4+2] cycloaddition, calculated barrier and reaction energy (gas phase, electronic energies; relative to separate molecules; machine-learned potential, ±0.8 kcal/mol)

(barrier, reaction energy; kcal/mol)
BrOC1C=NC1.O=C/C=C1\CS1>>BrO[C@@H]1CN2[C@@H]1OC=C[C@]21CS1  14  -32
CC1C=C1OO.Cc1nnoc1N>>CC1=NN2O[C@@]1(N)[C@@]1(OO)[C@@H]2[C@@H]1C  19  -17
C=C(N)C(O)=S.N=C(O)C(=O)S>>NC1=C(O)SNC(O)(C(=O)S)C1  23  -1
C=C=C(F)C=N.CC(=O)C(O)O>>C=C1C(F)=CNOC1(C)C(O)O  30  -6
COC(=S)S.N=CC#CCS>>COC1(S)NC=C=C(CS)S1  35  -2
CC1=CN(S)C1.O=C1C=CC1Cl>>C[C@@]12CN(S)[C@@H]1[C@@H]1C=C(O2)[C@H]1Cl  42  23